Computed reactions and their energies (gas phase, no zero-point energy; reactants and products apart; ±0.5 kcal/mol)

reaction, reaction energy (kcal/mol)
CC(=C=O)CF.CPC(C)CF>>C[C@@H](CF)P(C)[C@@](C)(C=O)CF  -25.3
CCC1=CN(C)C1C>>C/C=C(/C=N/C)CC  -16.4
CCC1=CN(C)C1C>>C/C=C(\C=N\C)CC  -18.3
CCC1=CN(C)C1C>>C=CC(/C=N/C)CC  -12.5
C/C=C/SC(C)N>>CC=N.CCC=S  19.4
C/C=C/SC(C)N>>C/C=C/S.CC=N  20.3
C/C=C/SC(C)N>>C=CN.CCC=S  22.4
C/C=C/SC(C)N>>C/C=C/S.C=CN  23.3
C/C=C/SC(C)N>>C.C/C=C/SC=N  15.3